Easiest calculated reactions found for O=CS, by partner (gas phase, electronic energies; reactants and products apart)

| partner | products | barrier (kJ/mol) | reaction energy (kJ/mol) |
|---|---|---|---|
| dimethylborane | C=O.CB(C)S | 48 ± 2 | -90 ± 2 |
| furan | O=CSC1C=CCO1 | 129 ± 2 | -16 ± 2 |
| water | O=CO.S | 165 ± 1 | -30 ± 1 |
| boron trifluoride | FB(F)S.O=CF | 155 ± 2 | 118 ± 2 |
| ethanol | CCOC=O.S | 138 ± 2 | -48 ± 2 |
| pyridine | S[C@@H]1O[C@@H]2C=C[C@H]1C=N2 | 176 ± 3 | 87 ± 3 |